Calculated reactions, lowest barriers found (gas phase, electronic energies; products apart; closed-shell steps only)

Reactant: CC[C@@](C)(O)[C@@H](S)CN
Product: C=C(S)C(C)(O)CC.N
Barrier: 279 ± 3 kJ/mol
Reaction energy: 65 ± 3 kJ/mol

Reactant: CC[C@@](C)(O)[C@@H](S)CN
Product: C/C=C(\C)C(S)CN.O
Barrier: 296 ± 3 kJ/mol
Reaction energy: 66 ± 3 kJ/mol

Reactant: CC[C@@](C)(O)[C@@H](S)CN
Product: CC/C(C)=C(\S)CN.O
Barrier: 298 ± 3 kJ/mol
Reaction energy: 67 ± 3 kJ/mol

Reactant: CC[C@@](C)(O)[C@@H](S)CN
Product: C=C(CC)C(S)CN.O
Barrier: 300 ± 3 kJ/mol
Reaction energy: 76 ± 3 kJ/mol

Reactant: CC[C@@](C)(O)[C@@H](S)CN
Product: CCC(C)(O)C=S.CN
Barrier: 326 ± 3 kJ/mol
Reaction energy: 99 ± 3 kJ/mol

Reactant: CC[C@@](C)(O)[C@@H](S)CN
Product: CC.CC(=O)C(S)CN
Barrier: 381 ± 3 kJ/mol
Reaction energy: 42 ± 3 kJ/mol

* * *

Reactant: CCC1=CC(F)(CCl)ONC1
Product: CCC1=C/C(=C\Cl)ONC1.F
Barrier: 201 ± 3 kJ/mol
Reaction energy: 73 ± 3 kJ/mol

Reactant: CCC1=CC(F)(CCl)ONC1
Product: CC/C(C=N)=C/C(O)(F)CCl
Barrier: 274 ± 3 kJ/mol
Reaction energy: -107 ± 3 kJ/mol

Reactant: CCC1=CC(F)(CCl)ONC1
Product: CCC(/C=C(\F)CCl)CN=O
Barrier: 276 ± 3 kJ/mol
Reaction energy: 110 ± 3 kJ/mol

Reactant: CCC1=CC(F)(CCl)ONC1
Product: CCC1=CNOC(F)=C1.CCl
Barrier: 349 ± 3 kJ/mol
Reaction energy: 129 ± 3 kJ/mol

* * *

Reactant: C=C/C(OC=N)=C(/C)N
Product: C/C=C(/OC=N)C(C)=N
Barrier: 129 ± 3 kJ/mol
Reaction energy: -3 ± 3 kJ/mol

Reactant: C=C/C(OC=N)=C(/C)N
Product: C#N.C=CC(=O)C(C)N
Barrier: 172 ± 3 kJ/mol
Reaction energy: 18 ± 3 kJ/mol

Reactant: C=C/C(OC=N)=C(/C)N
Product: CC(N)=C=CCNC=O
Barrier: 242 ± 3 kJ/mol
Reaction energy: -6 ± 3 kJ/mol

Reactant: C=C/C(OC=N)=C(/C)N
Product: C=C[C@@]1(C(C)=N)O[C@H]1N
Barrier: 293 ± 3 kJ/mol
Reaction energy: 37 ± 3 kJ/mol

Reactant: C=C/C(OC=N)=C(/C)N
Product: C/C(N)=C1\OC=NC1C
Barrier: 316 ± 3 kJ/mol
Reaction energy: -62 ± 3 kJ/mol

* * *

Reactant: C[C@@H]1C2=C(C2)[C@@H](C)C1F
Product: C=C1C=C(C)[C@@H](F)[C@@H]1C
Barrier: 249 ± 3 kJ/mol
Reaction energy: -261 ± 3 kJ/mol

Reactant: C[C@@H]1C2=C(C2)[C@@H](C)C1F
Product: CC1=CC(C)C2=C1C2.F
Barrier: 250 ± 3 kJ/mol
Reaction energy: 49 ± 3 kJ/mol

Reactant: C[C@@H]1C2=C(C2)[C@@H](C)C1F
Product: C.CC1=C2CC2=CC1F
Barrier: 330 ± 3 kJ/mol
Reaction energy: 112 ± 3 kJ/mol

* * *

Reactant: OC1CCN([SiH3])O1
Product: O=CCCN(O)[SiH3]
Barrier: 171 ± 2 kJ/mol
Reaction energy: 30 ± 2 kJ/mol

Reactant: OC1CCN([SiH3])O1
Product: OC1CCN[SiH2]O1
Barrier: 174 ± 9 kJ/mol
Reaction energy: -322 ± 2 kJ/mol

Reactant: OC1CCN([SiH3])O1
Product: O=C(O)CCN[SiH3]
Barrier: 234 ± 9 kJ/mol
Reaction energy: -236 ± 2 kJ/mol

Reactant: OC1CCN([SiH3])O1
Product: O.[SiH3]N1CC=CO1
Barrier: 283 ± 2 kJ/mol
Reaction energy: 86 ± 2 kJ/mol

* * *

Reactant: COC1(C(=O)Cl)SCC1=O
Product: COC1=C(Cl)OC(=O)CS1
Barrier: 194 ± 3 kJ/mol
Reaction energy: 6 ± 3 kJ/mol

Reactant: COC1(C(=O)Cl)SCC1=O
Product: C=C=O.COC(=S)C(=O)Cl
Barrier: 232 ± 3 kJ/mol
Reaction energy: 79 ± 3 kJ/mol

Reactant: COC1(C(=O)Cl)SCC1=O
Product: C=S.COC(=C=O)C(=O)Cl
Barrier: 256 ± 3 kJ/mol
Reaction energy: 171 ± 3 kJ/mol

Reactant: COC1(C(=O)Cl)SCC1=O
Product: CO/C(C(=O)Cl)=C(\O)C=S
Barrier: 356 ± 9 kJ/mol
Reaction energy: 21 ± 3 kJ/mol

* * *

Reactant: O=C=C1NOCOC1O
Product: N=C(C=O)C(O)OC=O
Barrier: 109 ± 3 kJ/mol
Reaction energy: -252 ± 3 kJ/mol

Reactant: O=C=C1NOCOC1O
Product: N=C1C(=O)OCOC1O
Barrier: 129 ± 3 kJ/mol
Reaction energy: -256 ± 3 kJ/mol

Reactant: O=C=C1NOCOC1O
Product: O=C(O)C1=COCON1
Barrier: 145 ± 3 kJ/mol
Reaction energy: -132 ± 3 kJ/mol

Reactant: O=C=C1NOCOC1O
Product: O=COCONC#CO
Barrier: 184 ± 3 kJ/mol
Reaction energy: 113 ± 3 kJ/mol

Reactant: O=C=C1NOCOC1O
Product: O=C=C(C=O)NOCO
Barrier: 198 ± 3 kJ/mol
Reaction energy: -24 ± 3 kJ/mol

Reactant: O=C=C1NOCOC1O
Product: O=CC1=NOCOC1O
Barrier: 258 ± 9 kJ/mol
Reaction energy: -81 ± 3 kJ/mol

Reactant: O=C=C1NOCOC1O
Product: O=C=C1C(O)OC[NH+]1[O-]
Barrier: 261 ± 9 kJ/mol
Reaction energy: 82 ± 3 kJ/mol

* * *

Reactant: C=C(C)C(CC)B(N)OCC
Product: CCOB(N)[C@@H]1CCC[C@H]1C
Barrier: 446 ± 3 kJ/mol
Reaction energy: -57 ± 3 kJ/mol

Reactant: C=C(C)C(CC)B(N)OCC
Product: CCOB(N)[C@@H]1CCC[C@@H]1C
Barrier: 450 ± 3 kJ/mol
Reaction energy: -51 ± 3 kJ/mol

* * *

Reactant: C=CB(CC)CCN
Product: C=C.C=CBCCN
Barrier: 150 ± 2 kJ/mol
Reaction energy: 139 ± 2 kJ/mol

Reactant: C=CB(CC)CCN
Product: CCB1CCC(N)C1
Barrier: 330 ± 2 kJ/mol
Reaction energy: -73 ± 2 kJ/mol

Reactant: C=CB(CC)CCN
Product: C=CB(C)CC.C=N
Barrier: 405 ± 3 kJ/mol
Reaction energy: 81 ± 2 kJ/mol

* * *

Reactant: CCC(=C=NC1CS1)C#CCl
Product: CC/C(C#CCl)=C\N=C/C=S
Barrier: 203 ± 3 kJ/mol
Reaction energy: -37 ± 3 kJ/mol

Reactant: CCC(=C=NC1CS1)C#CCl
Product: CC/C(C#CCl)=C/N=C\C=S
Barrier: 207 ± 3 kJ/mol
Reaction energy: -35 ± 3 kJ/mol

Reactant: CCC(=C=NC1CS1)C#CCl
Product: CCC1=C(/N=C2/CS2)C/1=C/Cl
Barrier: 224 ± 4 kJ/mol
Reaction energy: 25 ± 3 kJ/mol

* * *

Reactant: C=C/C(CCO)=C(/C)CCl
Product: C/C=C(CCO)\C(C)=C\Cl
Barrier: 167 ± 3 kJ/mol
Reaction energy: 2 ± 3 kJ/mol

Reactant: C=C/C(CCO)=C(/C)CCl
Product: C=CC(=C)C(C)CCl.C=O
Barrier: 213 ± 3 kJ/mol
Reaction energy: 87 ± 3 kJ/mol

Reactant: C=C/C(CCO)=C(/C)CCl
Product: C/C(=C/Cl)C1(CCO)CC1
Barrier: 282 ± 9 kJ/mol
Reaction energy: 29 ± 3 kJ/mol

Reactant: C=C/C(CCO)=C(/C)CCl
Product: C=CC(=C)C(=C)CCl.CO
Barrier: 328 ± 9 kJ/mol
Reaction energy: 116 ± 3 kJ/mol

Reactant: C=C/C(CCO)=C(/C)CCl
Product: C/C(CCl)=C1/CCC(O)C1
Barrier: 422 ± 3 kJ/mol
Reaction energy: -72 ± 3 kJ/mol

* * *

Reactant: C[C@@H]1C(=S)OC[C@H]1N=O
Product: CC1=C([S-])OCC1[NH+]=O
Barrier: 158 ± 3 kJ/mol
Reaction energy: 77 ± 9 kJ/mol

Reactant: C[C@@H]1C(=S)OC[C@H]1N=O
Product: CC1=C(S)OCC1N=O
Barrier: 258 ± 3 kJ/mol
Reaction energy: 44 ± 3 kJ/mol

Reactant: C[C@@H]1C(=S)OC[C@H]1N=O
Product: CC(=C=S)C(CO)N=O
Barrier: 334 ± 3 kJ/mol
Reaction energy: 109 ± 3 kJ/mol

Reactant: C[C@@H]1C(=S)OC[C@H]1N=O
Product: C[C@H](C=S)[C@@H](C=O)N=O
Barrier: 352 ± 3 kJ/mol
Reaction energy: 81 ± 3 kJ/mol